Isomers, calculated energies in kJ/mol (gas phase, no zero-point energy; best shapes found)

isomer,energy
C=C(C)[C@H]1CNCN[Si@@H]1ON,0
C=N[Si@@H]1ONC[C@@H](C)[C@H]1CN,27 ± 3
C=N[Si@H](ON)[C@H](CN)C(=C)C,72 ± 3
C[C@@H]1CCN=[Si](ON)[C@@H]1CN,98 ± 3

isomer,energy
C/C=C/C(S)=C(\C=O)CC,0
C=C(C)C(=S)/C(=C\O)CC,4 ± 3
CC/C(=C/O)C1(S)C=C1C,163 ± 3

isomer,energy
CC(C)(Cl)C1=NCS1,0
C=NC(=S)C(C)(C)Cl,9 ± 2
C=NC(=S)C(C)CCl,13 ± 2
C=NC1(Cl)SC1(C)C,35 ± 2

isomer,energy
CCSC1COC1=O,0
CCSC(=C=O)CO,56 ± 2
CCSC1=C(O)OC1,115 ± 2

isomer,energy
C[C@H]1O/C(=C\[C@H](C)Cl)C[Si@@H]1C,0
C[C@H]1O/C(=C/[C@H](C)Cl)C[Si@H]1C,5 ± 3
C=C(/C=C(/C)Cl)OC(C)[SiH2]C,106 ± 3
C[SiH-]C(C)/[O+]=C(C)\C=C(\C)Cl,297 ± 9

isomer,energy
CCCc1ccco1,0
CC/C=C1/C=CCO1,61 ± 1
CC/C=C/C=C\C=O,69 ± 2
C1=CC2(CCC2)OC1,102 ± 1
C=C=CC(=O)CCC,108 ± 1
CCCC=C=CC=O,125 ± 2
C[C@H]1C[C@@]12C=CCO2,127 ± 1
CCC=C=CCC=O,142 ± 1
CCC=C=C/C=C\O,147 ± 1
CCCC1=CC1C=O,197 ± 1

isomer,energy
N=C1C(=S)C=CB2SCC21,0
S=C1C=C[B-]2(N=C1)C1C[S+]12,13 ± 3
C=CSB1C=CC(=S)C1=N,17 ± 3
N=C1B2SCC2C=CC1=S,47 ± 3
N=C1C(=S)C=C[B-]12C1C[S+]12,71 ± 3
N=C1B(/C=C\S)C=CC1=S,90 ± 3
[S-]C1=C=[NH+]B(C2CS2)C=C1,155 ± 9

isomer,energy
O=C1CC(Br)NO1,0
O=C1ONCC1Br,18 ± 2
N=CCC(=O)OBr,27 ± 2
O=C(Br)C/C=[NH+]\[O-],77 ± 2
OC1=CC(Br)NO1,84 ± 2

isomer,energy
F[C@H](Cl)[C@@H]1OCCS1,0
F[C@H]1SCCO[C@H]1Cl,1 ± 2
O=CCSCC(F)Cl,3 ± 2
C=CS[C@@H](O)[C@H](F)Cl,46 ± 2
OCCS/C=C(/F)Cl,57 ± 2
C=CO[C@H](S)[C@H](F)Cl,77 ± 2
F/C(Cl)=C\OCCS,101 ± 2

isomer,energy
CC(=O)CCCC(F)(F)F,0
C/C(O)=C/CCC(F)(F)F,45 ± 3
C=C(O)CCCC(F)(F)F,51 ± 3